Isomers by computed energy, eV (gas phase, no zero-point energy; best shapes found; ±0.05 eV)

isomer,energy
N#Cc1ccc([C@@H]2CC[C@H](C(N)=O)C2=O)cc1,0.00
N#CC1=C[C@@H]2NC(=O)[C@H]3CC[C@H](C3=O)[C@H]2C=C1,1.45
N#CC1=C[C@@H]2OC(=N)[C@H]3CC[C@H](C3=O)[C@H]2C=C1,2.23